Isomers, calculated energies in kcal/mol (electronic energies, gas phase; best shapes found; machine-learned potential, ±0.4 kcal/mol)

| isomer | energy |
|---|---|
| C=CC(=O)CCl | 0.0 |
| C=C/C(O)=C\Cl | 8.4 |
| O=C1CC1CCl | 21.6 |
| C=C=C(O)CCl | 24.2 |
| ClCC1=CCO1 | 26.1 |
| OC1(CCl)C=C1 | 38.9 |